Computed reactant, transition state and product (gas phase, no zero-point energy; machine-learned potential, ±0.6 kcal/mol)

C[SiH2]ON(C)C(C)(C)N → CN1O[SiH](C)NC1(C)C.[H][H] (loss of hydrogen)

Reactant (Å):
C 0.07 3.59 1.02
Si 0.56 2.11 -0.00
O -0.44 0.90 0.53
N 0.15 -0.41 0.70
C -0.64 -1.01 1.76
C 0.08 -1.11 -0.60
C -1.29 -1.08 -1.26
C 0.55 -2.54 -0.39
N 1.01 -0.35 -1.44
H -0.99 3.81 0.90
H 0.63 4.47 0.72
H 0.26 3.41 2.08
H 1.98 1.77 0.23
H 0.33 2.45 -1.42
H -0.23 -1.98 2.00
H -0.55 -0.37 2.63
H -1.70 -1.10 1.50
H -2.04 -1.56 -0.63
H -1.59 -0.05 -1.45
H -1.25 -1.62 -2.20
H 1.49 -2.56 0.17
H -0.18 -3.14 0.14
H 0.72 -3.00 -1.36
H 1.96 -0.53 -1.15
H 0.91 -0.61 -2.41

Transition state (Å), 42.4 kcal/mol above it:
C -0.04 3.24 -0.31
Si 0.77 1.62 0.05
O -0.37 0.89 1.10
N 0.13 -0.47 1.11
C -0.63 -1.17 2.12
C -0.02 -0.98 -0.27
C -1.47 -1.18 -0.70
C 0.81 -2.24 -0.43
N 0.55 0.14 -1.05
H -0.68 3.17 -1.19
H 0.70 4.01 -0.50
H -0.67 3.54 0.53
H 1.99 1.56 0.86
H 1.95 1.74 -1.35
H -0.34 -2.22 2.12
H -0.38 -0.75 3.09
H -1.71 -1.08 1.97
H -1.91 -2.02 -0.17
H -2.05 -0.29 -0.49
H -1.51 -1.40 -1.77
H 1.84 -2.04 -0.12
H 0.41 -3.05 0.17
H 0.80 -2.55 -1.47
H 1.61 0.66 -1.37
H -0.01 0.36 -1.87

Product (Å), at -2.5 kcal/mol:
C -0.26 3.01 -0.35
Si 0.61 1.51 0.31
O -0.35 0.77 1.45
N 0.06 -0.64 1.33
C -0.87 -1.35 2.19
C -0.04 -0.97 -0.11
C -1.47 -1.03 -0.64
C 0.69 -2.28 -0.34
N 0.70 0.14 -0.72
H -1.24 2.75 -0.75
H 0.32 3.48 -1.14
H -0.40 3.75 0.44
H 1.92 1.92 0.85
H 2.69 2.20 -2.46
H -0.68 -2.42 2.08
H -0.67 -1.06 3.22
H -1.92 -1.13 1.95
H -2.01 -1.89 -0.26
H -2.01 -0.12 -0.37
H -1.45 -1.11 -1.73
H 1.69 -2.22 0.07
H 0.16 -3.12 0.12
H 0.75 -2.48 -1.41
H 2.83 1.65 -1.98
H 0.73 0.14 -1.72

Changing bonds at start, saddle and product (Å; atoms numbered as listed): Si2–H14 1.48, 1.83, 3.53; N9–H24 1.01, 1.22, 2.90; Si2–N9 2.89, 1.85, 1.72; H14–H24 3.41, 1.14, 0.74


CC#CSN(C)CC → C/C=N\C.CC=C=S

Reactant (Å):
C 1.42 -2.73 -2.06
C 1.55 -1.43 -1.39
C 1.65 -0.35 -0.85
S 1.78 1.16 -0.10
N 0.21 1.48 0.45
C -0.76 1.61 -0.63
C -0.22 0.57 1.52
C -1.47 1.06 2.22
H 1.71 -3.54 -1.40
H 0.39 -2.89 -2.37
H 2.05 -2.76 -2.95
H -1.68 2.02 -0.24
H -0.36 2.28 -1.38
H -0.97 0.64 -1.10
H 0.61 0.50 2.22
H -0.39 -0.44 1.11
H -1.34 2.09 2.54
H -2.35 1.00 1.59
H -1.65 0.45 3.11

Transition state (Å), 36.0 kcal/mol above it:
C 0.81 -2.53 -0.92
C 1.15 -1.11 -0.61
C 1.96 -0.19 -1.01
S 2.04 1.40 -0.51
N 0.43 1.60 0.32
C -0.57 2.13 -0.61
C 0.06 0.57 1.10
C -1.38 0.31 1.41
H 1.05 -3.18 -0.08
H -0.25 -2.64 -1.14
H 1.37 -2.86 -1.79
H -1.44 2.46 -0.05
H -0.14 2.98 -1.13
H -0.87 1.38 -1.34
H 0.79 0.33 1.87
H 0.43 -0.62 0.28
H -1.81 1.12 2.01
H -1.98 0.20 0.51
H -1.47 -0.61 1.99

Product (Å), at -1.3 kcal/mol:
C 0.97 -3.25 -1.80
C 0.69 -2.15 -0.81
C 1.28 -0.99 -0.84
S 1.99 0.40 -0.89
N 0.21 2.69 1.11
C -0.71 2.96 0.02
C 0.01 1.64 1.79
C -1.09 0.64 1.58
H 1.33 -4.14 -1.29
H 0.07 -3.52 -2.35
H 1.73 -2.94 -2.52
H -1.72 3.17 0.40
H -0.37 3.83 -0.53
H -0.78 2.12 -0.67
H 0.72 1.45 2.60
H -0.04 -2.33 -0.02
H -2.06 1.12 1.60
H -0.98 0.16 0.60
H -1.06 -0.14 2.34

Bond lengths, start to saddle to product (Å; atoms in order): S4–N5 1.69, 1.82, 3.52; C7–H16 1.10, 1.49, 4.36; C2–H16 3.31, 1.24, 1.08